Easiest reactions found, calculated (electronic energies, gas phase)

Reactions of FC1=NN[C@@H]2N[C@H]1N2S

| product | reaction energy (kJ/mol) | barrier (kJ/mol) | kind |
|---|---|---|---|
| N=CN/N=C(F)\C=N\S | -61 ± 3 | 98 ± 3 |  |
| FC1=CNC(N=[SH+])N[N-]1 | +59 ± 9 | 164 ± 9 | ring opening |
| N=C/C(F)=N\N/C=N/S | -42 ± 3 | 177 ± 3 |  |
| N/N=C(/F)C1N=CN1S | +31 ± 3 | 299 ± 3 |  |